C#CCc1ccccc1 with 7 partners: lowest computed barriers found (electronic energies, gas phase; reactants and products apart; ±0.6 kcal/mol)

performic acid: C1=C(Cc2ccccc2)O1.O=CO, barrier 21.9 kcal/mol, ΔE -15.2 kcal/mol
cyclopentadiene: C1=C[C@H]2C[C@@H]1C=C2Cc1ccccc1, barrier 22.4 kcal/mol, ΔE -33.8 kcal/mol
hydrogen bromide: C=C(Br)Cc1ccccc1, barrier 33.6 kcal/mol, ΔE -33.6 kcal/mol
isoprene: C=CC(=C)C/C=C/Cc1ccccc1, barrier 34.2 kcal/mol, ΔE -35.7 kcal/mol
vinyl alcohol: OCCC=C=Cc1ccccc1, barrier 34.4 kcal/mol, ΔE -26.5 kcal/mol
hydroxylamine: [CH-]=C(Cc1ccccc1)[NH2+]O, barrier 34.9 kcal/mol, ΔE 27.3 kcal/mol
formic acid: O=CO/C=C/Cc1ccccc1, barrier 37.5 kcal/mol, ΔE -26.8 kcal/mol